Easiest reactions found, calculated (electronic energies, gas phase; products apart; closed-shell steps only; machine-learned potential)

Start: CCN(OC)C1=NC/1=N\N
- CCN(OC)C(=N)[C]N=N: activation energy 121 ± 3 kJ/mol, ΔE = -35 ± 3 kJ/mol
- C=O.CC/N=C1\N\C1=N/N: activation energy 191 ± 3 kJ/mol, ΔE = -65 ± 3 kJ/mol
- C=C.CO/N=C1\N\C1=N/N: activation energy 247 ± 3 kJ/mol, ΔE = 107 ± 3 kJ/mol
Start: ClC/C=C/[C@@H]1C[C@@H]1Oc1ccccc1
- ClC/C=C/C1C=C1.O=C1C=CC=CC1: activation energy 333 ± 4 kJ/mol, ΔE = 247 ± 4 kJ/mol
- ClC/C=C/C1C=C1.Oc1ccccc1: activation energy 371 ± 4 kJ/mol, ΔE = 169 ± 4 kJ/mol
- ClC/C=C/[C@H]1[C@H]2OC3=CCC=C[C@H]3[C@@H]12: activation energy 461 ± 4 kJ/mol, ΔE = 85 ± 4 kJ/mol
Start: C=NC1BC1
- B1CC=NC1: activation energy 14 ± 2 kJ/mol, ΔE = -172 ± 1 kJ/mol
- BC(=C)N=C: activation energy 89 ± 2 kJ/mol, ΔE = -65 ± 2 kJ/mol
- C=[N+]=C1[BH2-]C1: activation energy 104 ± 1 kJ/mol, ΔE = 26 ± 1 kJ/mol
- B=C/C=N\C: activation energy 236 ± 1 kJ/mol, ΔE = -4 ± 1 kJ/mol
Start: CC1=C(N)[C@@H]2C[C@@H]2CC1
- CC1=CC(N)=C(C)CC1: activation energy 255 ± 9 kJ/mol, ΔE = -47 ± 3 kJ/mol
- C=C1CCC(C)=C(N)C1: activation energy 259 ± 9 kJ/mol, ΔE = -33 ± 3 kJ/mol
Start: C=C[SiH](C)S/C(Cl)=C(/C)OC
- COC(C)(C/C=[SiH]/C)C(=S)Cl: activation energy 176 ± 3 kJ/mol, ΔE = 159 ± 3 kJ/mol
- CO[C@@](C)(C(=S)Cl)[C@H]1C[Si@@H]1C: activation energy 253 ± 9 kJ/mol, ΔE = 112 ± 3 kJ/mol
- C.C=C[Si]1(C)OC(C)=C(Cl)S1: activation energy 275 ± 3 kJ/mol, ΔE = -191 ± 3 kJ/mol
- C=C[SiH]=C.COC(C)C(=S)Cl: activation energy 279 ± 3 kJ/mol, ΔE = 271 ± 3 kJ/mol
Start: C[C@@H]1C=CCC[C@@H]1C
- C.CC1C=CC=CC1: activation energy 341 ± 1 kJ/mol, ΔE = 75 ± 1 kJ/mol
- C=C/C=C(/C)C(C)C: activation energy 424 ± 8 kJ/mol, ΔE = 68 ± 1 kJ/mol